Computed reactions, easiest found (electronic energies, gas phase; products apart; ±1.4 kJ/mol)

O=C(O)C[C@H]1[C@H]2C[C@@H]12
→ C=C/C=C/CC(=O)O: Ea = 185 kJ/mol   ΔE = -115 kJ/mol
→ C=C[C@@H]1C[C@@H]1C(=O)O: Ea = 238 kJ/mol   ΔE = -86 kJ/mol
→ C[C@H]1[C@H]2C[C@@H]12.O=C=O: Ea = 321 kJ/mol   ΔE = -20 kJ/mol  (loss of carbon dioxide)
→ OC(O)=C[C@H]1[C@H]2C[C@@H]12: Ea = 326 kJ/mol   ΔE = 92 kJ/mol  ([1,3] hydrogen shift)